Computed reactions and their energies (gas phase, no zero-point energy; products apart; closed-shell steps only; from a machine-learned potential)

Reactant: CC1OCCP1O
Product: C=COCCPO
Reaction energy: 103 ± 2 kJ/mol

Reactant: CC1OCCP1O
Product: CC1OCC=P1.O
Reaction energy: 141 ± 2 kJ/mol

Reactant: CC1OCCP1O
Product: C=CP(O)CCO
Reaction energy: 56 ± 2 kJ/mol

Reactant: CC1OCCP1O
Product: CCOCCP=O
Reaction energy: 69 ± 2 kJ/mol

Reactant: CC1OCCP1O
Product: CCOC(C)P=O
Reaction energy: 79 ± 2 kJ/mol

Reactant: CC1OCCP1O
Product: C=CP(O)C(C)O
Reaction energy: 53 ± 2 kJ/mol

Reactant: CC1OCCP1O
Product: CC1=PCCO1.O
Reaction energy: 101 ± 2 kJ/mol

* * *

Reactant: C1COC(=C2OCS2)O1
Product: C=[S+]C([O-])=C1OCCO1
Reaction energy: 26 ± 9 kJ/mol

Reactant: C1COC(=C2OCS2)O1
Product: O=C1CSC12OCCO2
Reaction energy: -136 ± 3 kJ/mol

Reactant: C1COC(=C2OCS2)O1
Product: [CH-]1OC(C2OCCO2)=[S+]1
Reaction energy: 98 ± 3 kJ/mol